Computed reactions and their energies (electronic energies, gas phase; products apart; ±0.4 kcal/mol)

product, reaction energy (kcal/mol)

Start: C=CC1CN1F
C#[N+][CH-]C=C.F	-15.8  (loss of hydrogen fluoride)
C=CC(F)N=C	-53.1
C/C=C\C=N/F	-24.8
C=CC1C=N1.F	-22.3  (loss of hydrogen fluoride)
C=CC1=NC1.F	-27.5  (loss of hydrogen fluoride)
FC[C@H]1[C@@H]2CN12	-26.1